Isomers, calculated energies in kcal/mol (gas phase, electronic energies; best shapes found; machine-learned potential, ±0.4 kcal/mol)

| isomer | energy |
|---|---|
| O=C1OCC=NO1 | 0.0 |
| O=C/C=N\OC=O | 10.2 |
| O=NC1COC1=O | 27.1 |

| isomer | energy |
|---|---|
| C[SiH2]C=C=O | 0.0 |
| C[SiH2]C#CO | 30.6 |
| O/C=C1/C[SiH2]1 | 41.4 |
| C[SiH]=C=CO | 42.0 |